Calculated reactions, lowest barriers found (electronic energies, gas phase; relative to separate molecules; products apart, ions in contact; closed-shell steps only)

CCNC(C)(NC)OS
→ CC/N=C(\C)NC.OS: activation energy 20.7 ± 0.6 kcal/mol, ΔE = 9.1 ± 0.7 kcal/mol
→ CCN/C(C)=N\C.OS: activation energy 22.6 ± 0.7 kcal/mol, ΔE = 13.6 ± 0.6 kcal/mol
→ CC/N=C(\C)[NH2+]C.[O-]S: activation energy 50.4 ± 0.6 kcal/mol, ΔE = 34.5 ± 0.6 kcal/mol
CCPCc1ccncc1
→ CCP1CC12C=CN=CC2: activation energy 62.7 ± 2.1 kcal/mol, ΔE = 28.8 ± 0.7 kcal/mol
→ C=C1C=CN=CC1.CC=P: activation energy 63.7 ± 0.7 kcal/mol, ΔE = 56.8 ± 0.7 kcal/mol
→ C[C@H]1PCC2=CCN=C[C@H]21: activation energy 86.6 ± 0.7 kcal/mol, ΔE = 15.6 ± 0.7 kcal/mol
→ C.C=PCc1ccncc1: activation energy 90.6 ± 2.1 kcal/mol, ΔE = 21.3 ± 0.7 kcal/mol  (loss of methane)
→ CCP1CC2=CC=NCC21: activation energy 101.7 ± 2.1 kcal/mol, ΔE = 28.1 ± 0.7 kcal/mol
C#C/C(C(=C)CC)=C(/C)F
→ C#CC1=C(CC)CC1(C)F: activation energy 38.3 ± 0.7 kcal/mol, ΔE = 0.8 ± 0.7 kcal/mol  (ring closure (ring of 4))
→ C#C/C(C(=C)F)=C(/C)CC: activation energy 40.5 ± 0.7 kcal/mol, ΔE = 0.4 ± 0.7 kcal/mol  ([1,5] hydrogen shift)
→ C=C1CCC(=C)C1=C(C)F: activation energy 71.4 ± 2.2 kcal/mol, ΔE = -30.5 ± 0.7 kcal/mol
→ C#CC(=C=C)C(=C)F.CC: activation energy 92.9 ± 0.7 kcal/mol, ΔE = 38.0 ± 0.7 kcal/mol  (loss of ethane)
N#CCCP
→ C=C=N.C=P: activation energy 60.9 ± 0.3 kcal/mol, ΔE = 50.5 ± 0.3 kcal/mol
→ [C]1CCPN1: activation energy 65.2 ± 0.4 kcal/mol, ΔE = 28.3 ± 0.3 kcal/mol
→ C=CC#N.P: activation energy 69.9 ± 0.3 kcal/mol, ΔE = 25.6 ± 0.3 kcal/mol
→ N=C1CCP1: activation energy 81.6 ± 0.4 kcal/mol, ΔE = 14.1 ± 0.3 kcal/mol
→ C=P.CC#N: activation energy 83.0 ± 2.0 kcal/mol, ΔE = 22.6 ± 0.3 kcal/mol
→ N=C=CCP: activation energy 91.9 ± 0.4 kcal/mol, ΔE = 26.8 ± 0.4 kcal/mol
→ N=C1CC1P: activation energy 109.5 ± 0.3 kcal/mol, ΔE = 38.2 ± 0.3 kcal/mol
C#COCN=O.C[C@H]1[C@H](Cl)N1O
→ C=C(OCN=O)ON1[C@@H](C)[C@@H]1Cl: activation energy 41.4 ± 0.8 kcal/mol, ΔE = -44.7 ± 0.8 kcal/mol  (addition)
→ C=C(OCN=O)[C@]1(Cl)[C@H](C)N1O: activation energy 66.6 ± 2.2 kcal/mol, ΔE = -47.6 ± 0.8 kcal/mol  (addition)
CC(Br)/C=N\CCO
→ C=NCC(C)Br.C=O: activation energy 53.1 ± 0.6 kcal/mol, ΔE = 20.6 ± 0.6 kcal/mol  (loss of formaldehyde)
→ Br.C/C=C\N=C\CO: activation energy 56.3 ± 0.6 kcal/mol, ΔE = 13.7 ± 0.6 kcal/mol  (loss of hydrogen bromide)
→ Br.C=C/C=N\CCO: activation energy 60.3 ± 0.6 kcal/mol, ΔE = 19.0 ± 0.6 kcal/mol  (loss of hydrogen bromide)
→ C=C/N=C\C(C)Br.O: activation energy 72.5 ± 0.6 kcal/mol, ΔE = 11.1 ± 0.6 kcal/mol  (loss of water)
→ C.OC/C=N/C=C\Br: activation energy 90.8 ± 0.6 kcal/mol, ΔE = 21.4 ± 0.6 kcal/mol  (loss of methane)